Computed reactions and barriers (electronic energies, gas phase; products apart; closed-shell steps only)

CC/[C:4](C)=C(/F)[CH2:3][CH2:2][CH3:1] → CC[CH:4](C)C(F)=[CH2:3].[CH2:1]=[CH2:2] (loss of ethylene): broken C1-H5, C2-C3; formed C4-H5; reaction energy 27.4 ± 0.6 kcal/mol, barrier 61.5 ± 0.6 kcal/mol

CC[CH2:1]/C(F)=C(/C)[CH2:2][CH3:3] → CC/[CH:1]=C(/F)C(C)=[CH2:2].[CH4:3] (loss of methane): broken C1-H4, C2-C3; formed C3-H4; reaction energy 21.1 ± 0.6 kcal/mol, barrier 81.9 ± 2.1 kcal/mol